Calculated reactions (gas phase, no zero-point energy; reactants and products apart; closed-shell steps only)

C[C@@:1]12C(=O)[C@@H](O)C[C@@H:3]([O:2]1)[PH:4]2>>C[C:1](C(=O)C(O)C[CH:3]=[PH:4])=[O:2]
broken C1–P4, O2–C3
activation energy 41.9 ± 0.8 kcal/mol, energy change 0.5 ± 0.8 kcal/mol

C[C@:1]12C(=O)[C@H](O)C[C@H:3]([O:2]1)[PH:4]2>>C[C:1](C(=O)C(O)C[CH:3]=[O:2])=[PH:4]
broken C1–O2, C3–P4
activation energy 45.9 ± 2.1 kcal/mol, energy change 0.0 ± 0.7 kcal/mol

C[C@@:1]12C(=O)[C@@H](O)C[C@@H]([O:2]1)[PH:3]2>>C[C:1]1=[P:3][C@H]([OH:2])C[C@H](O)C1=O
broken C1–O2, P3–H4; formed O2–H4
activation energy 54.8 ± 0.8 kcal/mol, energy change -7.7 ± 0.7 kcal/mol

C[C@]12O[C@H](C[C@H](O)[C:1]1=[O:2])[PH:3]2>>C[C@]12O[C@@H]3C[C@H](O)[C@@:1]1([OH:2])[P:3]32
broken P3–H4; formed C1–P3, O2–H4
activation energy 67.5 ± 0.7 kcal/mol, energy change 9.1 ± 0.7 kcal/mol

C[C@]12P[C@H:2]([O:1]1)[CH2:3][C@H](O)C2=O>>C[C@@]1([OH:1])P[CH:2]=[CH:3][C@H](O)C1=O
broken O1–C2, C3–H4; formed O1–H4
activation energy 69.4 ± 0.7 kcal/mol, energy change -12.2 ± 0.7 kcal/mol

* * *

C1=[CH:3]C[CH:4]=C1.CO[C:1](NC(C)=O)=[O:2]>>CO[C@@:1]1(NC(C)=O)[O:2][C@H:3]2C=C[C@@H:4]1C2
formed C1–C4, O2–C3
activation energy 43.6 ± 0.9 kcal/mol, energy change 12.6 ± 0.9 kcal/mol

C1=C[CH:4]=[CH:3]C1.COC(=O)NC([CH3:1])=[O:2]>>COC(=O)NC(=[CH2:1])[O:2][CH:3]1CC=C[CH2:4]1
broken C1–H5; formed O2–C3, H5–C4
activation energy 49.9 ± 0.9 kcal/mol, energy change 8.8 ± 0.9 kcal/mol

C1=[CH:2]C[CH:3]=C1.CC(=O)NC(=O)O[CH3:1]>>CC(=O)NC(=O)O[CH2:1][CH:3]1C=C[CH2:2]C1
broken C1–H4; formed C1–C3, H4–C2
activation energy 64.8 ± 0.9 kcal/mol, energy change -15.9 ± 0.9 kcal/mol

* * *

CCC(C)C([C:3](=O)[S:2][CH2:1]C)=[S:4]>>CCC(C)C(=[C:3]=O)[SH:4].C[CH:1]=[S:2]
broken C1–H5, S2–C3; formed S4–H5
activation energy 45.6 ± 0.8 kcal/mol, energy change 35.9 ± 0.8 kcal/mol

CCSC(=O)C(=[S:1])[CH:2](C)[CH2:3][CH3:4]>>CCSC(=O)/C([SH:1])=[CH:2]/C.[CH2:3]=[CH2:4]
broken C2–C3, C4–H5; formed S1–H5
activation energy 50.1 ± 0.8 kcal/mol, energy change 24.3 ± 0.8 kcal/mol

CCC(C)C(=S)C([S:3][CH2:2][CH3:1])=[O:4]>>CCC(C)C(=S)C(=[S:3])[OH:4].[CH2:1]=[CH2:2]
broken C1–H5, C2–S3; formed O4–H5
activation energy 56.3 ± 0.8 kcal/mol, energy change 29.5 ± 0.8 kcal/mol

CCSC(=O)[C:1](=S)[CH:2](C)[CH2:3]C>>C/[CH:2]=[CH:3]\C.CCSC(=O)[CH:1]=S
broken C1–C2, C3–H4; formed C1–H4
activation energy 56.3 ± 0.8 kcal/mol, energy change 31.0 ± 0.8 kcal/mol

CCSC(=O)[C:1](=S)[CH:2](CC)[CH3:3]>>CCSC(=O)[CH:1]=S.CC[CH:2]=[CH2:3]
broken C1–C2, C3–H4; formed C1–H4
activation energy 65.3 ± 0.8 kcal/mol, energy change 32.4 ± 0.8 kcal/mol

CCSC(C(C(C)C[CH3:3])=[S:2])=[O:1]>>CCS/C(=C1/C(C)C[CH2:3][S:2]1)[OH:1]
broken C3–H4; formed O1–H4, S2–C3
activation energy 83.0 ± 0.8 kcal/mol, energy change 0.4 ± 0.8 kcal/mol

* * *

CC(=[O:1])[NH:2][N+](=O)[O-].CO>>C/C([OH:1])=[N:2]\[N+](=O)[O-].CO
broken N2–H3; formed O1–H3
activation energy 23.7 ± 0.6 kcal/mol, energy change 6.3 ± 0.6 kcal/mol

CC(=[O:1])[NH:2][N+:3](=O)[O-].C[OH:4]>>CC([OH:1])=[NH:2].C[O:4][N+:3](=O)[O-]
broken N2–N3, O4–H5; formed O1–H5, N3–O4
activation energy 42.0 ± 0.6 kcal/mol, energy change 11.4 ± 0.6 kcal/mol

* * *

CO/C(C/[CH:1]=[CH:2]/N)=[N:3]/[Cl:4]>>COC1=[N:3][C@@H:2](N)[C@@H:1]([Cl:4])C1
broken N3–Cl4; formed C1–Cl4, C2–N3
activation energy 46.6 ± 2.1 kcal/mol, energy change -38.2 ± 0.6 kcal/mol

CO/[C:1](C/[CH:2]=C/[NH2:3])=[N:4]/Cl>>CO[C@:1]1([NH:4]Cl)C[C@@H:2]1C=[NH:3]
broken N3–H5; formed C1–C2, N4–H5
activation energy 64.9 ± 0.6 kcal/mol, energy change 25.2 ± 0.6 kcal/mol

CO/C(C/[CH:1]=C/[NH2:2])=N/Cl>>CO/C(C[CH2:1]C=[NH:2])=N/Cl
broken N2–H3; formed C1–H3
activation energy 65.3 ± 0.6 kcal/mol, energy change -2.3 ± 0.6 kcal/mol

CO/[C:1](C/[CH:2]=C/[NH2:3])=[N:4]/Cl>>CO[C@:1]1([NH:4]Cl)C[C@H:2]1C=[NH:3]
broken N3–H5; formed C1–C2, N4–H5
activation energy 67.2 ± 0.6 kcal/mol, energy change 23.3 ± 0.6 kcal/mol

N/C=[CH:3]/C/C(=N\Cl)[O:2][CH3:1]>>[NH2+]=C[CH:3](C/C(=N\Cl)[O-:2])[CH3:1]
broken C1–O2; formed C1–C3
activation energy 73.4 ± 0.6 kcal/mol, energy change 21.1 ± 0.7 kcal/mol

* * *

N[C:1](CS)=[O:2].[ClH:3]>>N[C:1](CS)([OH:2])[Cl:3]
broken Cl3–H4; formed C1–Cl3, O2–H4
activation energy 9.5 ± 0.4 kcal/mol, energy change 3.1 ± 0.4 kcal/mol

O=[C:1](CS)[NH2:2].[ClH:3]>>O=[C:1](CS)[Cl:3].[NH3:2]
broken C1–N2, Cl3–H4; formed C1–Cl3, N2–H4
activation energy 18.6 ± 0.4 kcal/mol, energy change 11.8 ± 0.4 kcal/mol

* * *

CC1=[C:2](C#[C:1]C)[CH:3]([CH3:4])CO1>>CC(OC[CH:3]=[CH2:4])=[C:2]=C=[CH:1]C
broken C2–C3, C4–H5; formed C1–H5
activation energy 62.3 ± 0.5 kcal/mol, energy change 34.9 ± 0.4 kcal/mol

CC#CC1=C(C)[O:1][CH2:2][CH:3]1C>>CC#CC(C(C)=[O:1])=[C:3](C)[CH3:2]
broken O1–C2, C3–H4; formed C2–H4
activation energy 65.9 ± 0.4 kcal/mol, energy change -1.4 ± 0.4 kcal/mol

CC1CO[C:2](C)=C1C#C[CH3:1]>>C[C@@H]1CO[C@@H:2](C)C1=C=C=[CH2:1]
broken C1–H3; formed C2–H3
activation energy 77.2 ± 0.4 kcal/mol, energy change 18.3 ± 0.4 kcal/mol

* * *

NC(=O)CC[C:1](O)=[O:2].O[NH2:3]>>NC(=O)CC[C:1](O)([OH:2])[NH:3]O
broken N3–H4; formed C1–N3, O2–H4
activation energy 30.1 ± 0.7 kcal/mol, energy change -3.0 ± 0.7 kcal/mol

N[C:1](CCC(=O)O)=[O:2].O[NH2:3]>>N[C:1](CCC(=O)O)([OH:2])[NH:3]O
broken N3–H4; formed C1–N3, O2–H4
activation energy 33.4 ± 0.7 kcal/mol, energy change 1.3 ± 0.7 kcal/mol

N[C:1](CCC(=O)O)=[O:2].N[OH:3]>>N[C:1](CCC(=O)O)([OH:2])[O:3]N
broken O3–H4; formed C1–O3, O2–H4
activation energy 37.7 ± 0.7 kcal/mol, energy change -2.2 ± 0.7 kcal/mol

NC(=O)CC[C:1](O)=[O:2].N[OH:3]>>NC(=O)CC[C:1](O)([OH:2])[O:3]N
broken O3–H4; formed C1–O3, O2–H4
activation energy 38.2 ± 0.7 kcal/mol, energy change -5.5 ± 0.7 kcal/mol

* * *

O[CH:1]1C=C(Br)[CH2:2]1>>O/[CH:1]=C/C(Br)=[CH2:2]
broken C1–C2
activation energy 25.9 ± 0.4 kcal/mol, energy change -11.4 ± 0.4 kcal/mol

O[CH:1]1C=C(Br)[CH2:2]1>>O/[CH:1]=C\C(Br)=[CH2:2]
broken C1–C2
activation energy 40.3 ± 0.4 kcal/mol, energy change -11.9 ± 0.4 kcal/mol

BrC1=[CH:3][CH:2]([OH:1])C1>>BrC(C[CH:2]=[O:1])=[CH2:3]
broken O1–H4, C2–C3; formed C3–H4
activation energy 69.7 ± 2.1 kcal/mol, energy change -14.9 ± 0.4 kcal/mol

Br[C:3]1=C[CH:2]([OH:1])C1>>Br[C:3]1([OH:1])C=[CH:2]C1
broken O1–C2; formed O1–C3
activation energy 75.5 ± 0.5 kcal/mol, energy change -1.6 ± 0.4 kcal/mol

Br[C:3]1=[CH:2]C([OH:1])C1>>Br[C@H:3]1C[C@@H]2[O:1][C@@H:2]21
broken O1–H4; formed O1–C2, C3–H4
activation energy 81.2 ± 0.4 kcal/mol, energy change 11.9 ± 0.4 kcal/mol

* * *

C=C(C)[CH:3]=[CH2:4].CC(=[O:1])[NH:2]OC(F)(F)F>>C=C(C)[CH:3]([O:1]/C(C)=[N:2]\OC(F)(F)F)[CH3:4]
broken N2–H5; formed O1–C3, H5–C4
activation energy 37.1 ± 1.0 kcal/mol, energy change -7.3 ± 1.0 kcal/mol

C=C[C:4](C)=[CH2:3].CC(=[O:1])[NH:2]OC(F)(F)F>>C=C[CH:4](C)[CH2:3][O:1]/C(C)=[N:2]\OC(F)(F)F
broken N2–H5; formed O1–C3, H5–C4
activation energy 46.1 ± 1.0 kcal/mol, energy change -3.3 ± 1.0 kcal/mol

C=[CH:4]C(C)=[CH2:3].C[C:1](NOC(F)(F)F)=[O:2]>>C=[C:4]=C(C)[CH2:3][C:1](C)(NOC(F)(F)F)[OH:2]
broken C4–H5; formed C1–C3, O2–H5
activation energy 49.0 ± 1.0 kcal/mol, energy change 7.6 ± 1.0 kcal/mol

C=C[C:3](C)=[CH2:2].CC(=O)[NH:1]OC(F)(F)F>>C=C[C:3](C)([N:1](OC(F)(F)F)C(C)=O)[CH3:2]
broken N1–H4; formed N1–C3, H4–C2
activation energy 53.1 ± 1.0 kcal/mol, energy change -13.5 ± 1.0 kcal/mol

C=C[C:4](C)=[CH2:3].FC(F)(F)ONC([CH3:1])=[O:2]>>C=C[CH:4](C)[CH2:3][O:2]C(NOC(F)(F)F)=[CH2:1]
broken C1–H5; formed O2–C3, H5–C4
activation energy 54.6 ± 1.0 kcal/mol, energy change 10.8 ± 1.0 kcal/mol

CC(C=[CH2:3])=[CH2:2].O=C(NOC(F)(F)F)[CH3:1]>>CC(=C[CH2:3][CH2:1]C(=O)NOC(F)(F)F)[CH3:2]
broken C1–H4; formed C1–C3, H4–C2
activation energy 54.7 ± 2.2 kcal/mol, energy change -19.2 ± 1.0 kcal/mol

* * *

C=C(CCN)[BH2:1].CN1N(Cl)[C:3](=O)[O:2]1>>C=C(CCN)[BH:1][O:2]N(C)N(Cl)[CH:3]=O
broken B1–H4, O2–C3; formed B1–O2, H4–C3
activation energy 22.9 ± 0.9 kcal/mol, energy change -55.7 ± 0.9 kcal/mol

C=C(CCN)[BH2:1].Cl[N:5]1C(=[O:4])O[N:3]1[CH3:2]>>C=C(CCN)[BH2-:1][O:4]/C(O[N:3]=[CH2:2])=[NH+:5]\Cl
broken C2–H6, N3–N5; formed B1–O4, N5–H6
activation energy 49.3 ± 2.2 kcal/mol, energy change -32.0 ± 0.9 kcal/mol

* * *

CC1(C)CCC[CH:1]([OH:2])[O:3]1>>CC(C)(CCC[CH:1]=[O:2])[OH:3]
broken C1–O3, O2–H4; formed O3–H4
activation energy 46.1 ± 0.4 kcal/mol, energy change 9.3 ± 0.4 kcal/mol

C[C:1]1([CH3:2])CCCC(O)[O:3]1>>C[C:1](CCCC(O)[OH:3])=[CH2:2]
broken C1–O3, C2–H4; formed O3–H4
activation energy 65.7 ± 0.4 kcal/mol, energy change 14.2 ± 0.4 kcal/mol

CC1(C)CC[CH2:1][CH:2]([OH:3])O1>>CC(C)(CC[CH3:1])O[CH:2]=[O:3]
broken C1–C2, O3–H4; formed C1–H4
activation energy 83.4 ± 0.4 kcal/mol, energy change -1.8 ± 0.4 kcal/mol

C[C:1]1(C)CCC[CH:2](O)[O:3]1>>C[CH:1](C)CCC[C:2](O)=[O:3]
broken C1–O3, C2–H4; formed C1–H4
activation energy 84.8 ± 2.0 kcal/mol, energy change -13.0 ± 0.4 kcal/mol